Calculated start, saddle point and product (gas phase, no zero-point energy; from a machine-learned potential, ±2 kJ/mol)

C/C(C#N)=C\C=O → C=C(C#N)/C=C\O ([1,5] hydrogen shift)

Start (Å)
C -0.739 -1.134 -0.593
C 0.390 -0.444 0.117
C 1.513 -1.265 0.478
N 2.404 -1.952 0.754
C 0.446 0.858 0.460
C -0.619 1.839 0.184
O -1.701 1.570 -0.291
H -1.549 -1.330 0.109
H -0.402 -2.079 -1.008
H -1.144 -0.500 -1.375
H 1.325 1.231 0.969
H -0.371 2.879 0.450

Saddle point (Å), 134 kJ/mol above the start
C -0.753 -1.129 -0.389
C 0.359 -0.554 0.268
C 1.614 -1.259 0.278
N 2.617 -1.838 0.298
C 0.354 0.768 0.722
C -0.535 1.639 0.083
O -1.487 1.253 -0.668
H -1.695 -1.105 0.154
H -0.583 -2.041 -0.942
H -1.209 0.054 -0.908
H 1.201 1.179 1.247
H -0.328 2.707 0.110

Product (Å), 28 kJ/mol from the start
C -0.684 -1.436 -0.060
C 0.384 -0.659 0.192
C 1.698 -1.237 0.059
N 2.762 -1.688 -0.032
C 0.340 0.749 0.603
C -0.505 1.658 0.099
O -1.436 1.463 -0.858
H -1.687 -1.064 0.098
H -0.565 -2.457 -0.387
H -1.350 0.567 -1.202
H 1.078 1.091 1.313
H -0.482 2.686 0.428

Bond lengths, start to saddle to product (Å; atoms in order): C1-H10 1.09, 1.37, 2.40; O7-H10 2.40, 1.25, 0.96